Easiest reactions found, calculated (gas phase, electronic energies; relative to separate molecules; closed-shell steps only)

Cl[C@H]1[C@H]2C[C@@H]1OCO2

| product | barrier (kcal/mol) | reaction energy (kcal/mol) | kind |
|---|---|---|---|
| C=COCO/C=C/Cl | 61.1 ± 2.1 | +12.5 ± 0.6 |  |
| OCO[C@H]1C=C[C@@H]1Cl | 77.7 ± 0.6 | +6.5 ± 0.6 |  |
| OCOC1CC=C1Cl | 79.6 ± 0.6 | +4.9 ± 0.6 |  |

---

C/N=C/C1CN1.CCP(C)C

| product | barrier (kcal/mol) | reaction energy (kcal/mol) | kind |
|---|---|---|---|
| CN[C@H]([C@@H]1CN1)[C@@H](C)P(C)C | 81.2 ± 0.8 | -12.3 ± 0.8 |  |